Substitution at oxygen: 6 computed examples (gas phase, electronic energies; relative to the pair in contact; products in contact; closed-shell steps only)

barrier, reaction energy in kcal/mol
CS(=O)(=O)/C=C\O.[C-]#N>>CS(=O)/C=C\O.N#C[O-]  69.2 ± 0.6  -15.6 ± 0.6
O=[N+]([O-])/C=C/O.O=[N+]=O>>N#[O+].O=[O+]N([O-])/C=C/O  34.1 ± 0.7  25.7 ± 0.6
O/C=C\Cl.O=[N+]=O>>N#[O+].[O-]C(Cl)C=[OH+]  16.8 ± 2.1  -29.1 ± 2.1
C=[N+]([O-])[O-].CC#CCOC(C)=O>>C=C=[C-]C.CC(=O)OC[N+](=O)[O-]  52.8 ± 2.2  39.6 ± 2.2
O/C=C/CO.O=[N+]=O>>C=CC=[OH+].O=[N+]([O-])O  7.6 ± 0.6  -12.6 ± 0.6
O=[N+]([O-])/C=C\O.O=[N+]=O>>N#[O+].O=[O+]N([O-])/C=C\O  37.3 ± 0.7  29.1 ± 0.7